Ring closure (ring of 4), calculated (gas phase, no zero-point energy; machine-learned potential, ±0.5 kcal/mol)

(reaction energy, barrier; kcal/mol)
O=C=C(CO)c1ccncc1>>O=C1C(CO)=C2C=CN=CC12  35  44
C=CC(C)=C=O>>CC1=CCC1=O  0  29
C#CCCC(=C=O)C(=C)C>>C#CCCC1=C(C)CC1=O  -3  28
C=C(CC)C(=C)OCCC>>CCCOC1=C(CC)CC1  9  47
C=NC(=C)C(Br)OC>>COC(Br)C1=NCC1  2  38
C=CC(=C=O)CCCl>>O=C1CC=C1CCCl  0  29